Addition, calculated barrier and reaction energy (gas phase, no zero-point energy; relative to separate molecules; closed-shell steps only; ±0.7 kcal/mol)

barrier, reaction energy in kcal/mol
C=CC(=C)OC.NCCS | CO/C(C)=C\CSCCN | 47.2 | -17.3
C=CN(C)C.OCCS | CC(OCCS)N(C)C | 34.5 | -16.6
C=CC(=C)C.O=CCS | CC(C)=CCSCC=O | 28.0 | -22.1
C=CC(=C)C.FC(F)CS | C=CC(C)CSCC(F)F | 57.7 | -16.4
CS/C=C(\C)Cl.N=C1NOCS1 | C=C(Cl)[C@@H](N[C@H]1NOCS1)SC | 43.4 | -2.8
C=CC(C)C=O.S[C@@]12CO[C@@H]1C2 | C=C[C@H](C)[C@@H](O)S[C@@]12CO[C@@H]1C2 | 35.5 | -14.9